[R]CC=C=O with formic acid (addition): calculated barriers against R (gas phase, electronic energies; relative to separate molecules; lowest routes found)

R = isopropenyl: C=C(C)CC=C=O.O=CO → C=C(C)C/C=C(\O)OC=O

barrier, reaction energy (kJ/mol)
R = H, 43 ± 1, -42 ± 1
R = 2-oxopropyl, 44 ± 2, -41 ± 2
R = chloromethyl, 46 ± 3, -40 ± 3
R = dimethylamino, 46 ± 3, -55 ± 3
R = isopropenyl, 50 ± 2, -42 ± 2
R = methoxymethyl, 51 ± 2, -36 ± 2